Calculated reactions, lowest barriers found (electronic energies, gas phase; products apart)

reaction, barrier, reaction energy (kcal/mol)
CCCC(O)(O)C(=O)C(C)N>>CCCC(=O)C(=O)C(C)N.O  43.3 ± 0.8  10.1 ± 0.8
CCCC(O)(O)C(=O)C(C)N>>CCCC(O)(O)/C(O)=C(/C)N  74.8 ± 0.8  7.9 ± 0.8
CCCC(O)(O)C(=O)C(C)N>>CC(N)C(=O)C(=O)O.CCC  82.7 ± 0.8  2.9 ± 0.8
NC(=S)Nc1ccc(Cl)cc1>>N/C(S)=N\c1ccc(Cl)cc1  35.0 ± 0.8  11.2 ± 0.8
NC(=S)Nc1ccc(Cl)cc1>>[NH3+]/C([S-])=N/c1ccc(Cl)cc1  44.2 ± 0.8  26.6 ± 0.8
NC(=S)Nc1ccc(Cl)cc1>>N=C([S-])[NH2+]c1ccc(Cl)cc1  49.8 ± 0.8  30.8 ± 0.8
NC(=S)Nc1ccc(Cl)cc1>>N=C([S-])/[NH+]=C1/C=CC(Cl)=CC1  53.8 ± 0.8  48.4 ± 0.8
NC(=S)Nc1ccc(Cl)cc1>>NC1=N[C@@H]2C=CC(Cl)=C[C@@H]2S1  81.5 ± 0.8  24.7 ± 0.8
NC(=S)Nc1ccc(Cl)cc1>>S=C1NC2=CC=C(Cl)CC2N1  90.2 ± 0.8  14.9 ± 0.8
C=NC1(Br)C(=C=O)N1C>>C/N=C1\C(=O)CN=C1Br  24.6 ± 2.1  -56.7 ± 0.6
C=NC1(Br)C(=C=O)N1C>>C=NC(Br)(C#CO)N=C  55.0 ± 0.6  3.8 ± 0.6
BrC1COCN1>>Br.C1=NCOC1  19.6 ± 0.5  13.4 ± 0.5
BrC1COCN1>>Br.C1=COCN1  31.4 ± 0.4  21.4 ± 0.4
BrC1COCN1>>C=NC(Br)CO  66.3 ± 0.4  5.5 ± 0.4
BrC1COCN1>>C=C(Br)NCO  91.8 ± 0.4  6.1 ± 0.4